Lowest calculated barriers found (gas phase, electronic energies; products apart, ions in contact; machine-learned potential)

C/C=C1/[C@@H](C=O)[C@]1(Cl)Br

| product | barrier (kcal/mol) | reaction energy (kcal/mol) |
|---|---|---|
| CC1OC=C/C1=C(/Cl)Br | 45.4 ± 0.6 | -27.5 ± 0.6 |
| C/C=C(Br)/C(Cl)=C/C=O | 48.3 ± 2.1 | -23.1 ± 0.6 |
| Br.C=CC1=C(Cl)C1C=O | 52.9 ± 0.7 | 24.5 ± 0.7 |
| C=CC1=C(Br)C1C=O.Cl | 57.7 ± 0.7 | 22.2 ± 0.6 |
| CC#CC(Cl)(Br)/C=C/O | 58.8 ± 0.6 | 4.2 ± 0.6 |
| C/C=C1/C(=C\O)C1(Cl)Br | 67.6 ± 0.6 | 12.8 ± 0.6 |


C[C@@]1(C(=[NH2+])O)[BH2-][C@H]1C#N

| product | barrier (kcal/mol) | reaction energy (kcal/mol) |
|---|---|---|
| C[C@@]1(C([NH3+])=O)[BH2-][C@H]1C#N | 35.4 ± 0.7 | 11.4 ± 0.7 |
| C=C([BH2-]C=C=N)C(=[NH2+])O | 60.1 ± 0.6 | 37.0 ± 0.6 |


CN1C=C(O)N(N)C1

| product | barrier (kcal/mol) | reaction energy (kcal/mol) |
|---|---|---|
| CN1C=C([O-])[NH+](N)C1 | 47.6 ± 0.6 | 14.6 ± 0.6 |
| CN1CC(=O)N(N)C1 | 55.6 ± 0.6 | -25.8 ± 0.6 |
| CN1[CH-][N+](N)=C(O)C1 | 64.0 ± 0.6 | 35.9 ± 0.6 |
| CN(C=C=O)CNN | 82.3 ± 0.6 | 15.9 ± 0.6 |


CCCC(=N)OC(=S)SSC

| product | barrier (kcal/mol) | reaction energy (kcal/mol) |
|---|---|---|
| CCCC#N.CSSC(=O)S | 15.1 ± 0.8 | -4.8 ± 0.8 |
| CCCC(=O)NC(=S)SSC | 25.2 ± 0.8 | -19.9 ± 0.8 |
| CCC=C=N.CSSC(=O)S | 33.8 ± 0.8 | 22.9 ± 0.8 |
| C=S.CCCC(=N)OC(=S)S | 47.8 ± 0.8 | 35.9 ± 0.8 |
| CCCC#[NH+].CS[S-].O=C=S | 58.4 ± 2.1 | 40.8 ± 2.1 |